[R]C1CN1 with cyclopentadiene (addition): calculated barriers against R (gas phase, no zero-point energy; relative to separate molecules; closed-shell steps only; lowest routes found; ±0.03 eV)

R = formyl: C1=CCC=C1.O=CC1CN1 → O=C[C@@H]1N[C@H]1[C@@H]1C=CCC1

| R | barrier relative to R = H (eV) | reaction energy (eV) |
|---|---|---|
| methyl | -0.01 | -0.95 |
| H | 0.00 | -0.96 |
| ethynyl | +0.01 | -0.98 |
| trifluoromethoxy | +0.04 | -0.95 |
| formyl | +0.14 | -0.98 |
(R = H: 2.43 eV)